Calculated reactions and barriers (electronic energies, gas phase; relative to separate molecules; closed-shell steps only)

reactant: CO/[CH:4]=C/C=[CH2:3].COC(=O)[CH:2]1C[O:1]1
product: COC(=O)[C@H:2]1C[O:1][C@H:4](OC)C=C[CH2:3]1
bonds: broken O1–C2; formed O1–C4, C2–C3
barrier: 57.4 ± 0.5 kcal/mol
reaction energy: -46.3 ± 0.5 kcal/mol

reactant: CO/[CH:3]=C/C=[CH2:2].CP(C)C1O[CH2:1]1
product: CO[C@H:3](/C=C\[CH3:2])[C@H:1]1O[C@@H]1P(C)C
bonds: broken C1–H4; formed C1–C3, H4–C2
barrier: 57.4 ± 0.8 kcal/mol
reaction energy: -20.3 ± 0.8 kcal/mol

reactant: CO/[CH:3]=C/C=[CH2:2].CP(C)[CH:1]1CO1
product: CO[CH2:3]/C=C\[CH2:2][C:1]1(P(C)C)CO1
bonds: broken C1–H4; formed C1–C2, H4–C3
barrier: 61.4 ± 0.8 kcal/mol
reaction energy: -17.6 ± 0.8 kcal/mol

reactant: CCC1O[CH2:1]1.CO/[CH:3]=C/C=[CH2:2]
product: CC[C@@H]1O[C@H:1]1[C@@H:3](/C=C\[CH3:2])OC
bonds: broken C1–H4; formed C1–C3, H4–C2
barrier: 53.2 ± 0.5 kcal/mol
reaction energy: -20.6 ± 0.4 kcal/mol

reactant: C1OC1C[CH3:1].CO/[CH:3]=C/C=[CH2:2]
product: CO[CH2:3]/C=C\[CH2:2][CH2:1]CC1CO1
bonds: broken C1–H4; formed C1–C2, H4–C3
barrier: 63.5 ± 2.0 kcal/mol
reaction energy: -14.3 ± 0.5 kcal/mol

reactant: C=C/[CH:4]=[CH:5]/OC.N[CH:1]1[O:2][CH2:3]1
product: C=C[CH2:4][CH:5](OC)[CH2:3][C:1](N)=[O:2]
bonds: broken C1–H6, O2–C3; formed C3–C5, H6–C4
barrier: 43.2 ± 2.1 kcal/mol
reaction energy: -59.6 ± 0.7 kcal/mol

reactant: CO/C=C/[CH:3]=[CH2:2].NC1O[CH2:1]1
product: CO/C=C/[C@H:3]([C@@H:1]1O[C@@H]1N)[CH3:2]
bonds: broken C1–H4; formed C1–C3, H4–C2
barrier: 61.5 ± 2.1 kcal/mol
reaction energy: -23.5 ± 0.7 kcal/mol

reactant: C(#[C:1]C1CO1)[CH3:2].CO/C=C\[CH:4]=[CH2:3]
product: CO/C=C\[C@@H:4]([C:1](=C=[CH2:2])[C@@H]1CO1)[CH3:3]
bonds: broken C2–H5; formed C1–C4, H5–C3
barrier: 36.6 ± 0.5 kcal/mol
reaction energy: -21.4 ± 0.5 kcal/mol

reactant: CO/C=C\[CH:4]=[CH2:3].C[C:2]#C[CH:1]1CO1
product: CO/C=C\[CH:4]([C:2](C)=C=[C:1]1CO1)[CH3:3]
bonds: broken C1–H5; formed C2–C4, H5–C3
barrier: 41.5 ± 0.5 kcal/mol
reaction energy: -13.3 ± 0.5 kcal/mol

reactant: CC#CC1O[CH2:1]1.CO/[CH:3]=C\C=[CH2:2]
product: CC#C[C@H]1O[C@H:1]1[C@@H:3](/C=C\[CH3:2])OC
bonds: broken C1–H4; formed C1–C3, H4–C2
barrier: 59.4 ± 0.5 kcal/mol
reaction energy: -22.8 ± 0.5 kcal/mol

reactant: C1OC1[NH2:1].COC(C=[CH2:3])=[CH2:2]
product: CO/C(=C\[CH3:3])[CH2:2][NH:1]C1CO1
bonds: broken N1–H4; formed N1–C2, H4–C3
barrier: 67.1 ± 0.7 kcal/mol
reaction energy: -11.1 ± 0.7 kcal/mol

reactant: CC(=O)NC1O[CH2:1]1.COC(C=[CH2:3])=[CH2:2]
product: CO/C(=C/[CH2:3][C@@H:1]1O[C@@H]1NC(C)=O)[CH3:2]
bonds: broken C1–H4; formed C1–C3, H4–C2
barrier: 55.9 ± 0.9 kcal/mol
reaction energy: -22.0 ± 0.9 kcal/mol

reactant: COC(C=[CH2:4])=[CH2:3].C[C:1](OC1CO1)=[O:2]
product: COC1=C[CH2:4][C@:1](C)(O[C@H]2CO2)[O:2][CH2:3]1
bonds: formed C1–C4, O2–C3
barrier: 44.9 ± 0.5 kcal/mol
reaction energy: -8.6 ± 0.5 kcal/mol

reactant: C=C(OC)[CH:4]=[CH2:5].CC(=O)O[CH:1]1[O:2][CH2:3]1
product: C=C(OC)[CH2:4][CH2:5][CH2:3][C:1](OC(C)=O)=[O:2]
bonds: broken C1–H6, O2–C3; formed C3–C5, H6–C4
barrier: 55.1 ± 2.1 kcal/mol
reaction energy: -55.6 ± 0.5 kcal/mol